Computed reactions, easiest found (gas phase, electronic energies; reactants and products apart; from a machine-learned potential, ±2 kJ/mol)

Reactions of BOCN=O.C=C1ONC1=C=S
1. O=NCOBCC1=C(C=S)NO1; barrier 57 kJ/mol; energy change -206 kJ/mol  (addition)
2. CC1=C(C(=S)BOCN=O)NO1; barrier 116 kJ/mol; energy change -210 kJ/mol  (addition)
Reactions of CC(S)/C(OCN)=C(/N)O
1. C/C=C(/OCN)C(N)=O.S; barrier 103 kJ/mol; energy change -21 kJ/mol  (loss of hydrogen sulfide)
2. CC(S)/C(OCN)=C(/[NH3+])[O-]; barrier 160 kJ/mol; energy change 61 kJ/mol  ([1,3] hydrogen shift)
Reactions of C#COSC.CN1CC=C1F
1. CSOC1=C[C@H]2CN(C)[C@@]12F; barrier 120 kJ/mol; energy change -218 kJ/mol  ([2+2] cycloaddition)
2. C=C(OSC)C1(F)C=CN1C; barrier 158 kJ/mol; energy change -209 kJ/mol  (addition)
Reactions of CC(C)(O)C(N)N
1. CC(C)(O)C=N.N; barrier 219 kJ/mol; energy change 56 kJ/mol  (loss of ammonia)
2. C=C(C)C(N)N.O; barrier 298 kJ/mol; energy change 78 kJ/mol  (loss of water)
3. CC(C)=C(N)N.O; barrier 325 kJ/mol; energy change 50 kJ/mol  (loss of water)
4. CC1(C)NC1N.O; barrier 336 kJ/mol; energy change 114 kJ/mol  (loss of water)
5. CC(C)C(=N)N.O; barrier 359 kJ/mol; energy change 12 kJ/mol  (loss of water)
6. CC(C)(O)C(=N)N.[H][H]; barrier 365 kJ/mol; energy change 87 kJ/mol  (loss of hydrogen)
7. C.CC(=O)C(N)N; barrier 366 kJ/mol; energy change 48 kJ/mol  (loss of methane)